Partners for CC(C)c1ccccc1: lowest computed barriers found (gas phase, electronic energies; relative to separate molecules; machine-learned potential, ±3 kJ/mol)

| partner | products | barrier (kJ/mol) | reaction energy (kJ/mol) |
|---|---|---|---|
| formaldehyde oxide | CC(C)C1=CC=C[C@H]2COO[C@@H]12 | 24 | -136 |
| ozone | CC(C)[C@]12C=CC=C[C@H]1OOO2 | 45 | -104 |
| borane | BC1C=C(C(C)C)C=CC1 | 49 | -6 |
| methylborane | CBC1C=C(C(C)C)C=CC1 | 75 | 12 |
| phosphaethene | CC(C)C1=C[C@H]2C=C[C@@H]1PC2 | 78 | -35 |
| hydrogen bromide | CC(C)C1(Br)C=CCC=C1 | 143 | 54 |
| 1,3-butadiene | CC(C)[C@]12C=CC=C[C@H]1CC=CC2 | 175 | -21 |